Computed reactions, easiest found (electronic energies, gas phase; products apart; closed-shell steps only; from a machine-learned potential)

Reactions of C=CCC(=O)CC#CC

| product | barrier (kcal/mol) | reaction energy (kcal/mol) |
|---|---|---|
| CC1=C=CC(=O)CC1C | 53.2 ± 0.4 | 2.2 ± 0.4 |
| CC#C[C@H]1C(=O)C[C@H]1C | 59.6 ± 2.0 | -0.5 ± 0.4 |
| C=CCc1ccc(C)o1 | 60.2 ± 0.4 | -29.7 ± 0.4 |
| C=CC/C(O)=C\C#CC | 63.9 ± 0.4 | 5.2 ± 0.4 |
| C=C/C=C(/O)CC#CC | 69.9 ± 0.4 | 6.0 ± 0.4 |

---

Reactions of CS(=O)(=O)CC(=O)CCC#N

| product | barrier (kcal/mol) | reaction energy (kcal/mol) |
|---|---|---|
| C=S(C)(=O)OC(=O)CCC#N | 56.6 ± 0.8 | 39.9 ± 0.8 |
| CS(=O)(O)=CC(=O)CCC#N | 59.2 ± 0.8 | 30.4 ± 0.8 |
| CS(=O)(=O)/C=C(/O)CCC#N | 64.9 ± 0.8 | 10.7 ± 0.8 |
| C=S(=O)(O)CC(=O)CCC#N | 65.4 ± 0.8 | 47.0 ± 0.8 |
| CS1(=O)=CC(=O)CCC(=N)O1 | 71.3 ± 0.8 | 44.2 ± 0.8 |

---

Reactions of CC(=O)COC(F)(F)F

| product | barrier (kcal/mol) | reaction energy (kcal/mol) |
|---|---|---|
| C/C(O)=C\OC(F)(F)F | 67.2 ± 0.6 | 10.8 ± 0.6 |
| C=C(O)COC(F)(F)F | 70.4 ± 0.6 | 10.7 ± 0.6 |
| CC(=O)CF.O=C(F)F | 76.1 ± 0.6 | 11.4 ± 0.6 |
| CCC(=O)OC(F)(F)F | 81.2 ± 0.6 | -14.2 ± 0.6 |
| CC1(F)COC(F)(F)O1 | 82.5 ± 0.6 | -7.2 ± 0.6 |
| C.O=C=COC(F)(F)F | 91.2 ± 0.6 | 39.6 ± 0.6 |
| C=C=O.COC(F)(F)F | 92.7 ± 0.6 | 26.3 ± 0.6 |

---

Reactions of N#CCC(=O)CO[N+](=O)[O-]

| product | barrier (kcal/mol) | reaction energy (kcal/mol) |
|---|---|---|
| N#CCC(=O)C=O.O=NO | 39.6 ± 0.7 | -15.8 ± 0.7 |

---

Reactions of CC(=O)CC(=O)C[SiH3]

| product | barrier (kcal/mol) | reaction energy (kcal/mol) |
|---|---|---|
| CC1CC(=O)C[SiH2]O1 | 39.6 ± 0.6 | -35.5 ± 0.6 |
| C=C(C)O.O=C=C[SiH3] | 50.6 ± 0.6 | 30.6 ± 0.6 |
| CC1(O)C/C(=C/[SiH3])O1 | 55.3 ± 0.6 | 21.5 ± 0.6 |
| C=C(O)C[SiH3].C=C=O | 56.3 ± 0.6 | 39.5 ± 0.6 |
| CC(=O)/C=C(/O)C[SiH3] | 58.5 ± 0.6 | 5.7 ± 0.6 |
| CC(=O)/C=C(\O)C[SiH3] | 62.1 ± 0.6 | -3.1 ± 0.6 |
| CC(=O)C/C(O)=C/[SiH3] | 63.2 ± 0.6 | 7.6 ± 0.6 |

---

Reactions of C#CCC(=O)CO[N+](=O)[O-]

| product | barrier (kcal/mol) | reaction energy (kcal/mol) |
|---|---|---|
| C#CCC(=O)C=O.O=NO | 43.3 ± 0.7 | -15.1 ± 0.7 |
| C#CCC(=O)ON=O.C=O | 52.3 ± 2.2 | -14.6 ± 0.7 |
| C#CCC1(O[N+](=O)[O-])CO1 | 57.8 ± 0.7 | 22.1 ± 0.7 |
| O=[N+]([O-])OCc1ccco1 | 63.0 ± 0.8 | -31.2 ± 0.7 |
| C=C1CC(=O)C1O[N+](=O)[O-] | 67.2 ± 2.1 | -6.9 ± 0.7 |